[R]CCOS(C)(=O)=O ([1,3] hydrogen shift): computed barriers against R (gas phase, electronic energies; closed-shell steps only; lowest routes found; machine-learned potential, ±0.03 eV)

R = ethyl: CCCCOS(C)(=O)=O → C=S(=O)(O)OCCCC

R,barrier / eV,reaction energy / eV
dimethylphosphino,2.96,2.11
mercapto,2.97,2.10
2-thienyl,2.97,2.10
bromo,2.99,2.09
aminomethyl,2.99,2.15
ethyl,2.99,2.13
oxiranyl,3.00,2.01
trifluoromethoxy,3.01,2.12
methylthio,3.01,2.14
methoxymethyl,3.07,2.20